Calculated barriers for different R in [R]CC(=O)SC with silane (electronic energies, gas phase; reactants and products apart; closed-shell steps only; lowest routes found; from a machine-learned potential, ±3 kJ/mol)

R = acetamido: CSC(=O)CNC(C)=O.[SiH4] → CSC(=O)C([SiH3])NC(C)=O.[H][H]

| R | barrier (kJ/mol) | reaction energy (kJ/mol) |
|---|---|---|
| methoxycarbonyl | 298 | 19 |
| hydroxy | 319 | 29 |
| methyl | 321 | 23 |
| acetamido | 323 | 25 |
| cyclobutyl | 325 | 22 |
| cyclopropyl | 327 | 21 |